Computed reactions and their energies (gas phase, no zero-point energy; relative to separate molecules; products apart, ions in contact; closed-shell steps only; machine-learned potential)

FC1(Cl)CC(=S)/C1=N\S
1. FC1(Cl)CC(S)=C1N=S; energy change +12.7 ± 2.1 kcal/mol  ([1,5] hydrogen shift)
2. FC1(Cl)CC(=S)/C1=[NH+]\[S-]; energy change +4.4 ± 0.6 kcal/mol  ([1,2] hydrogen shift)
3. Cl.FC1=C(N=S)C(=S)C1; energy change +34.7 ± 2.1 kcal/mol  (loss of hydrogen chloride)
4. Cl.FC1=CC(=S)/C1=N\S; energy change +18.4 ± 0.6 kcal/mol  (loss of hydrogen chloride)
5. FC1(Cl)C=C(S)/C1=N\S; energy change +4.9 ± 0.6 kcal/mol
6. F.S=C1C=C(Cl)/C1=N/S; energy change +12.4 ± 0.6 kcal/mol  (loss of hydrogen fluoride)

* * *

C=C/N=C\C1(C)CC1
1. CC1=CN=CCCC1; energy change -26.8 ± 0.6 kcal/mol  ([1,5] shift of a group)

* * *

N#CC1=CC(=O)C=CC1([O-])F
1. N#CC1=CC([O-])=CC(F)C1=O; energy change +3.5 ± 0.8 kcal/mol  ([1,2] shift of a group)
2. N#CC1(F)C=C([O-])C=CC1=O; energy change +7.3 ± 0.8 kcal/mol  ([1,2] shift of a group)
3. N#CC1=CC(=O)C=CC1=O.[F-]; energy change +14.8 ± 0.8 kcal/mol  (dissociation)

* * *

C1SCC12CS2
1. C=C1CSSC1; energy change -14.7 ± 0.4 kcal/mol
2. SC=C1CSC1; energy change +3.2 ± 0.4 kcal/mol
3. SCC1=CSC1; energy change +3.7 ± 0.4 kcal/mol
4. S=C1CCSC1; energy change -16.4 ± 0.4 kcal/mol

* * *

C/C=C(\O)C1=CO1
1. CC1C(O)=C1C=O; energy change -36.2 ± 0.3 kcal/mol

* * *

CC1=CC=NC1.OC1(Br)CC=N1
1. Br.CC1=CN=CC1.O=C1CC=N1; energy change +8.3 ± 0.8 kcal/mol  (loss of hydrogen bromide)
2. Br.CC1=CC=NC1.O=C1CC=N1; energy change +6.0 ± 0.8 kcal/mol  (loss of hydrogen bromide)
3. C[C@]1(O[C@@]2(Br)CC=N2)CC=NC1; energy change -8.9 ± 0.8 kcal/mol  (addition)
4. C[C@H]1CN=C[C@@H]1O[C@@]1(Br)CC=N1; energy change -8.8 ± 0.8 kcal/mol  (addition)
5. C[C@]1([C@H]2C=N[C@@]2(O)Br)C=CNC1; energy change -12.3 ± 0.8 kcal/mol  (addition)

* * *

F[Si@H]1S[C@H]1Cl.NOC(N)=C=S
1. NO/C(N)=C/S[S+]1[C-](Cl)[SiH]1F; energy change -8.3 ± 0.8 kcal/mol  (addition)

* * *

C=C(N)[C@](C)(O)[C@H](C)S
1. C=CC(C)(O)C(C)=N.S; energy change +17.9 ± 0.6 kcal/mol  (loss of hydrogen sulfide)
2. CC(=N)[C@](C)(O)[C@H](C)S; energy change -3.3 ± 0.6 kcal/mol  ([1,3] hydrogen shift)
3. C[C@@H]1SC[C@H](N)[C@]1(C)O; energy change -14.8 ± 0.6 kcal/mol
4. C=C(N)/C(C)=C(\C)S.O; energy change +13.8 ± 0.6 kcal/mol  (loss of water)
5. C=C(N)C(C)=O.CCS; energy change +9.4 ± 0.6 kcal/mol